Lowest calculated barriers found (electronic energies, gas phase; reactants and products apart; from a machine-learned potential, ±0.7 kcal/mol)

reactant: Cl.O=P(O)(O)OCF
product: OP(O)(O)(Cl)OCF
barrier: 13 kcal/mol
reaction energy: +10 kcal/mol

reactant: Cl.O=P(O)(O)OCF
product: FCCl.O=P(O)(O)O
barrier: 62 kcal/mol
reaction energy: +1 kcal/mol


reactant: C#N.C[Si](C)(C)COP(=O)(O)O
product: C[Si](C)(C)COP(=O)(O)OC=N
barrier: 18 kcal/mol
reaction energy: -5 kcal/mol

reactant: C#N.C[Si](C)(C)COP(=O)(O)O
product: C[Si](C)(C)C(C=N)OP(=O)(O)O
barrier: 93 kcal/mol
reaction energy: -14 kcal/mol